Reactions found by calculation (gas phase, no zero-point energy; products apart; from a machine-learned potential, ±0.8 kcal/mol)

reactant: C=CCc1ccc([P:2](C)C)[nH:1]1
product: C=CCC1=[N:1]C(=[PH:2](C)C)C=C1
bonds: broken N1–H3; formed P2–H3
reaction energy: +24.4 kcal/mol
barrier: 51.1 kcal/mol

reactant: C=CC[c:1]1ccc(P(C)C)[nH:2]1
product: C=CC[CH:1]1C=CC(P(C)C)=[N:2]1
bonds: broken N2–H3; formed C1–H3
reaction energy: +16.4 kcal/mol
barrier: 53.0 kcal/mol

reactant: CP(C)c1cc[c:1](C[CH:3]=[CH2:4])[nH:2]1
product: CP(C)C1=[N:2][C@@:1]2(C=C1)C[C@H:3]2[CH3:4]
bonds: broken N2–H5; formed C1–C3, C4–H5
reaction energy: +16.5 kcal/mol
barrier: 56.9 kcal/mol

reactant: CP(C)c1ccc([CH2:1]C=[CH2:2])[nH]1
product: CP(C)c1ccc(/[CH:1]=C/[CH3:2])[nH]1
bonds: broken C1–H3; formed C2–H3
reaction energy: -5.1 kcal/mol
barrier: 77.7 kcal/mol

reactant: CP(C)c1c[cH:1]c(C[CH:3]=[CH2:4])[nH:2]1
product: CP(C)C1=C[CH:1]2C(=[N:2]1)C[CH2:3][CH2:4]2
bonds: broken N2–H5; formed C1–C4, C3–H5
reaction energy: +4.3 kcal/mol
barrier: 83.6 kcal/mol

---

reactant: FC(F)c1cc[c:2](C2CCC2)[nH:1]1
product: FC(F)C1=[N:1][CH:2](C2CCC2)C=C1
bonds: broken N1–H3; formed C2–H3
reaction energy: +15.6 kcal/mol
barrier: 51.0 kcal/mol

reactant: FC(F)[c:1]1ccc(C2CCC2)[nH:2]1
product: FC(F)[CH:1]1C=CC(C2CCC2)=[N:2]1
bonds: broken N2–H3; formed C1–H3
reaction energy: +13.3 kcal/mol
barrier: 51.3 kcal/mol

---

reactant: C[Si](C)(C)[c:2]1ccc(CF)[nH:1]1
product: C[Si](C)(C)[CH:2]1C=CC(CF)=[N:1]1
bonds: broken N1–H3; formed C2–H3
reaction energy: +12.5 kcal/mol
barrier: 48.8 kcal/mol

reactant: C[Si:1](c1ccc(CF)[nH]1)([CH3:2])[CH3:3]
product: C[Si:1](c1ccc(CF)[nH]1)=[CH2:3].[CH4:2]
bonds: broken Si1–C2, C3–H4; formed C2–H4
reaction energy: +49.9 kcal/mol
barrier: 91.7 kcal/mol

reactant: C[Si](C)(C)[c:1]1ccc([CH2:2]F)[nH]1
product: C[Si](C)(C)[CH:1]1C=C/C(=[CH:2]/F)N1
bonds: broken C2–H3; formed C1–H3
reaction energy: +26.1 kcal/mol
barrier: 92.7 kcal/mol

reactant: C[Si](C)(C)[c:3]1[cH:1]cc(CF)[nH:2]1
product: C[Si](C)(C)[CH:3]=[C:1]=CC(CF)=[NH:2]
bonds: broken C1–H4, N2–C3; formed C3–H4
reaction energy: +41.8 kcal/mol
barrier: 100.6 kcal/mol

---

reactant: NCc1cc[cH:1][nH:2]1
product: NCC1=[N:2][CH2:1]C=C1
bonds: broken N2–H3; formed C1–H3
reaction energy: +13.4 kcal/mol
barrier: 50.2 kcal/mol

reactant: c1c[cH:1][c:2](C[NH2:3])[nH]1
product: C1=C[CH2:1][C:2]2(C[NH:3]2)N1
bonds: broken N3–H4; formed C1–H4, C2–N3
reaction energy: +36.3 kcal/mol
barrier: 82.2 kcal/mol

reactant: c1c[c:2](C[NH2:3])[nH][cH:1]1
product: C1=C[C:2]2(C[NH:3]2)N[CH2:1]1
bonds: broken N3–H4; formed C1–H4, C2–N3
reaction energy: +38.2 kcal/mol
barrier: 84.5 kcal/mol

reactant: c1c[nH][c:1]([CH2:2][NH2:3])c1
product: [CH2:2]=[NH:3].c1c[nH][cH:1]c1
bonds: broken C1–C2, N3–H4; formed C1–H4
reaction energy: +25.3 kcal/mol
barrier: 85.6 kcal/mol

reactant: N[CH2:2]c1cc[cH:1][nH]1
product: N/[CH:2]=C1\C=C[CH2:1]N1
bonds: broken C2–H3; formed C1–H3
reaction energy: +22.6 kcal/mol
barrier: 87.9 kcal/mol